Calculated reactions and barriers (gas phase, no zero-point energy; relative to separate molecules; products apart, ions in contact; closed-shell steps only)

C/[CH:1]=C1\S[NH:2]1.C[C:3]1=[CH:4]SSC1 → C[C@H:1](C1=[N:2]S1)[C@H:4]1SSC[C@@H:3]1C (addition): broken N2–H5; formed C1–C4, H5–C3; barrier 108 ± 4 kJ/mol, reaction energy -129 ± 3 kJ/mol

C/[CH:1]=[C:2]1/NS1.C1SS[CH:4]=C1[CH3:3] → C[C@H:1]([C@@H:2]1NS1)[C@H:4]1SSCC1=[CH2:3] (addition): broken C3–H5; formed C1–C4, C2–H5; barrier 159 ± 3 kJ/mol, reaction energy -122 ± 3 kJ/mol


C/C=C1/OB1[OH:1].O=[C:2]=NO[c:3]1[n:4]sso[nH:5]1 → C/C=C1/OB1[O:1][c:3]1on[c:2]([O-])[n+:4]1SSO[NH2:5] (two become one): broken O1–H6, C3–N5; formed O1–C3, H6–N5, C2–N4; barrier 175 ± 5 kJ/mol, reaction energy -73 ± 5 kJ/mol


O=C=C[BH2:1].OC(Cl)=[C:3]=[O:2] → O=C=C[BH:1][O:2]/[CH:3]=C(\O)Cl (addition): broken B1–H4; formed B1–O2, H4–C3; barrier 51 ± 3 kJ/mol, reaction energy -281 ± 3 kJ/mol

BC=[C:1]=[O:2].O=[C:3]=C(Cl)[OH:4] → B/C=[C:1](\[OH:2])[C:3](=O)C(Cl)=[O:4] (addition): broken O4–H5; formed C1–C3, O2–H5; barrier 83 ± 3 kJ/mol, reaction energy -154 ± 3 kJ/mol

B[CH:1]=[C:2]=O.O=[C:3]=C(Cl)[OH:4] → B[CH2:1][C:2](=O)[C:3](=O)C(Cl)=[O:4] (addition): broken O4–H5; formed C1–H5, C2–C3; barrier 97 ± 3 kJ/mol, reaction energy -146 ± 3 kJ/mol

B[CH:1]=[C:2]=O.O=C=C(Cl)[OH:3] → B[CH2:1][C:2](=O)[O:3]C(Cl)=C=O (addition): broken O3–H4; formed C1–H4, C2–O3; barrier 159 ± 3 kJ/mol, reaction energy -74 ± 3 kJ/mol


C/C(=[O+]/CBr)[O:1][C:2](C)(C)[CH3:3] → C/C(=[O+]/CBr)[O:1][CH2:3][CH:2](C)C (rearrangement): broken O1–C2, C3–H4; formed O1–C3, C2–H4; barrier 124 ± 3 kJ/mol, reaction energy 21 ± 3 kJ/mol

C[C:5](C)(C)[O:3]/[C:2]([CH3:1])=[O+:4]\CBr → BrC[O:4][CH3:1].C[C+:5](C)C.[C-:2]#[O+:3] (fragmentation): broken C1–C2, C2–O4, O3–C5; formed C1–O4; barrier 429 ± 3 kJ/mol, reaction energy 172 ± 3 kJ/mol


SCC1=C[CH2:1][O:2]1 → SCC(C=[CH2:1])=[O:2] (ring opening): broken C1–O2; barrier 115 ± 2 kJ/mol, reaction energy -112 ± 2 kJ/mol

C([SH:1])[C:2]1=[CH:3]CO1 → C1[S:1][C:2]12OC[CH2:3]2 (rearrangement): broken S1–H4; formed S1–C2, C3–H4; barrier 183 ± 2 kJ/mol, reaction energy -25 ± 2 kJ/mol

C1OC([CH2:2][SH:1])=[CH:3]1 → C1OC(=[CH2:2])[CH:3]1[SH:1] ([1,3] shift of a group): broken S1–C2; formed S1–C3; barrier 220 ± 2 kJ/mol, reaction energy -26 ± 2 kJ/mol

C1=[C:2](C[SH:1])[O:3]C1 → C(/C[OH:3])=[C:2]1\C[S:1]1 (rearrangement): broken S1–H4, C2–O3; formed S1–C2, O3–H4; barrier 236 ± 2 kJ/mol, reaction energy -30 ± 2 kJ/mol

SCC1=[CH:1][CH2:2]O1 → SCC1=[O+][CH-:2][CH2:1]1 ([1,2] hydrogen shift): broken C2–H3; formed C1–H3; barrier 280 ± 2 kJ/mol, reaction energy 179 ± 2 kJ/mol


C(=CN=[O:3])=[N:2][CH3:1] → C(/C=N\[O:3][CH3:1])#[N:2] ([1,5] shift of a group): broken C1–N2; formed C1–O3; barrier 175 ± 2 kJ/mol, reaction energy -123 ± 2 kJ/mol

C(N=[O:3])=[C:2]=N[CH3:1] → C(=N/[OH:3])/[C:2]1=N[CH2:1]1 (rearrangement): broken C1–H4; formed C1–C2, O3–H4; barrier 178 ± 2 kJ/mol, reaction energy -4 ± 2 kJ/mol

CN=C=[CH:1]N=[O:2] → CN=C=[C:1]=N[OH:2] ([1,3] hydrogen shift): broken C1–H3; formed O2–H3; barrier 193 ± 2 kJ/mol, reaction energy 39 ± 2 kJ/mol

O=[N:3]C=C=[N:2][CH3:1] → [O-]/[N+:3](=C/C#[N:2])[CH3:1] ([1,4] shift of a group): broken C1–N2; formed C1–N3; barrier 216 ± 9 kJ/mol, reaction energy -124 ± 2 kJ/mol

O=NC=[C:2]=N[CH3:1] → O=N/C=[CH:2]\N=[CH2:1] ([1,3] hydrogen shift): broken C1–H3; formed C2–H3; barrier 302 ± 9 kJ/mol, reaction energy -15 ± 2 kJ/mol


CO[C:1](O)([OH:2])[N:3]=O → CO[C:1](O)=[O:2].O=[NH:3] (fragmentation): broken C1–N3, O2–H4; formed N3–H4; barrier 156 ± 2 kJ/mol, reaction energy -7 ± 2 kJ/mol

C[O:1][C:2](O)(N=O)[OH:3] → C[OH:1].O=N[C:2](O)=[O:3] (loss of methanol): broken O1–C2, O3–H4; formed O1–H4; barrier 177 ± 2 kJ/mol, reaction energy 50 ± 2 kJ/mol

CO[C:1](N=O)([OH:2])[OH:3] → CO[C:1](N=O)=[O:3].[OH2:2] (loss of water): broken C1–O2, O3–H4; formed O2–H4; barrier 178 ± 2 kJ/mol, reaction energy 28 ± 2 kJ/mol

O[C:3](O)(N=[O:4])[O:2][CH3:1] → O[C:3](O)=N[OH:4].[CH2:1]=[O:2] (loss of formaldehyde): broken C1–H5, O2–C3; formed O4–H5; barrier 185 ± 2 kJ/mol, reaction energy -16 ± 2 kJ/mol

O=[N:4][C:3](O)(O)[O:2][CH3:1] → O=[N:4][CH3:1].O[C:3](O)=[O:2] (fragmentation): broken C1–O2, C3–N4; formed C1–N4; barrier 233 ± 2 kJ/mol, reaction energy -65 ± 2 kJ/mol


CC[C:2](C)(C#[CH:1])[CH2:3][CH2:4]C → CC[C:2](C)=C=[CH2:1].C[CH:4]=[CH2:3] (loss of propene): broken C2–C3, C4–H5; formed C1–H5; barrier 239 ± 2 kJ/mol, reaction energy 90 ± 2 kJ/mol

CCC[C:2](C)(C#[CH:1])[CH2:3][CH3:4] → CCC[C:2](C)=C=[CH2:1].[CH2:3]=[CH2:4] (loss of ethylene): broken C2–C3, C4–H5; formed C1–H5; barrier 242 ± 2 kJ/mol, reaction energy 101 ± 2 kJ/mol

CC[C:2](C)(C#[CH:1])[CH2:3]CC → CC[C:2](C)=C=[CH:1][CH2:3]CC ([1,3] shift of a group): broken C2–C3; formed C1–C3; barrier 328 ± 9 kJ/mol, reaction energy -14 ± 2 kJ/mol

C#[C:1][C:2](CC)(CCC)[CH3:3] → C#[CH:1].CCC[C:2](CC)=[CH2:3] (loss of acetylene): broken C1–C2, C3–H4; formed C1–H4; barrier 418 ± 2 kJ/mol, reaction energy 114 ± 2 kJ/mol

C#[C:1][C:2](C)(CCC)[CH2:3]C → C#[CH:1].CCC/[C:2](C)=[CH:3]\C (loss of acetylene): broken C1–C2, C3–H4; formed C1–H4; barrier 424 ± 2 kJ/mol, reaction energy 110 ± 2 kJ/mol

C#[C:1][C:2](C)(CC)[CH2:3]CC → C#[CH:1].CC/[C:2](C)=[CH:3]/CC (loss of acetylene): broken C1–C2, C3–H4; formed C1–H4; barrier 429 ± 2 kJ/mol, reaction energy 111 ± 2 kJ/mol